Computed reactions, easiest found (electronic energies, gas phase; products apart, ions in contact; closed-shell steps only)

CC(N)(C=O)CC(F)F
→ C[C@]1(CC(F)F)N[C@@H]1O: barrier 259 ± 3 kJ/mol; energy change 76 ± 3 kJ/mol
→ C/C(C=O)=C\C(F)F.N: barrier 277 ± 3 kJ/mol; energy change 65 ± 3 kJ/mol
→ CC(N)(C=O)/C=C/F.F: barrier 283 ± 3 kJ/mol; energy change 97 ± 3 kJ/mol
→ CC(N)(C=O)/C=C\F.F: barrier 289 ± 3 kJ/mol; energy change 99 ± 3 kJ/mol
→ C=O.CC(=N)CC(F)F: barrier 370 ± 3 kJ/mol; energy change 99 ± 3 kJ/mol
→ CC(=N)C=O.CC(F)F: barrier 442 ± 3 kJ/mol; energy change 64 ± 3 kJ/mol

---

COC(=O)OC[B-](O)(O)SC
→ COC(=O)CO[B-](O)(O)SC: barrier 343 ± 3 kJ/mol; energy change -72 ± 3 kJ/mol

---

CC(C)(C)C1(O)CSC1
→ [CH2-][SH+]CC(=O)C(C)(C)C: barrier 270 ± 3 kJ/mol; energy change 201 ± 3 kJ/mol
→ C=C(O)C(C)(C)C.C=S: barrier 272 ± 9 kJ/mol; energy change 113 ± 3 kJ/mol
→ CC(C)(C)C1(CO)CS1: barrier 285 ± 3 kJ/mol; energy change 4 ± 3 kJ/mol
→ CC(C)(C)C1(CS)CO1: barrier 290 ± 9 kJ/mol; energy change 63 ± 3 kJ/mol
→ CSCC(=O)C(C)(C)C: barrier 319 ± 3 kJ/mol; energy change -38 ± 3 kJ/mol
→ CC(C)C.O=C1CSC1: barrier 373 ± 3 kJ/mol; energy change 49 ± 3 kJ/mol

---

S=C[C@H]1CC[C@H]2CC[C@H]21
→ S/C=C/CCC1C=CC1: barrier 213 ± 3 kJ/mol; energy change 100 ± 3 kJ/mol
→ S/C=C1/CC[C@H]2CC[C@@H]12: barrier 262 ± 3 kJ/mol; energy change -4 ± 3 kJ/mol
→ S[C@@H]1[C@H]2CC[C@@H]3[C@H]2C[C@H]13: barrier 278 ± 3 kJ/mol; energy change -27 ± 3 kJ/mol
→ S=C=CCCC1CCC1: barrier 312 ± 9 kJ/mol; energy change 80 ± 3 kJ/mol

---

CO[C@H]1C(=S)C[C@]1(C)S
→ C=O.CC1(S)C=C(S)C1: barrier 211 ± 3 kJ/mol; energy change 68 ± 3 kJ/mol
→ COC1=C(C)CC1=S.S: barrier 264 ± 3 kJ/mol; energy change 64 ± 3 kJ/mol
→ CO[C@@H]1[C@]2(C)C[C@@]1(S)S2: barrier 267 ± 3 kJ/mol; energy change 59 ± 3 kJ/mol

---

ON/C=C1/CCCOC1
→ O/N=C/C1CCCOC1: barrier 235 ± 3 kJ/mol; energy change -59 ± 3 kJ/mol
→ C=CC/C(=C/NO)CO: barrier 345 ± 3 kJ/mol; energy change 46 ± 3 kJ/mol

---

COC(=S)CC(C)(C)SN
→ COC1(S)CC(C)(C)SN1: barrier 136 ± 3 kJ/mol; energy change 17 ± 3 kJ/mol
→ CC1(C)CC(=S)NS1.CO: barrier 186 ± 3 kJ/mol; energy change 22 ± 3 kJ/mol
→ C=C(C)SN.C=C(S)OC: barrier 262 ± 3 kJ/mol; energy change 170 ± 3 kJ/mol
→ CO/C(S)=C/C(C)(C)SN: barrier 285 ± 3 kJ/mol; energy change 83 ± 3 kJ/mol
→ C=O.CC(C)(CC=S)SN: barrier 365 ± 3 kJ/mol; energy change 120 ± 3 kJ/mol

---

FCC1=CSCC1(F)Br
→ Br.FCc1cscc1F: barrier 133 ± 3 kJ/mol; energy change 19 ± 3 kJ/mol
→ FCC1=C(F)CSC1Br: barrier 139 ± 3 kJ/mol; energy change 7 ± 3 kJ/mol
→ F.FCc1cscc1Br: barrier 206 ± 3 kJ/mol; energy change -19 ± 3 kJ/mol
→ FC/C(C=S)=C(\F)CBr: barrier 220 ± 3 kJ/mol; energy change 76 ± 3 kJ/mol
→ FCC1=CS[C@H](Br)[C@@H]1F: barrier 263 ± 3 kJ/mol; energy change 19 ± 3 kJ/mol
→ FC/C(Br)=C(\C=S)CF: barrier 310 ± 3 kJ/mol; energy change 101 ± 3 kJ/mol

---

CC/C(O)=C/OC(C)N=O
→ CC/C(O)=C/[O-].CC=[N+]=O: barrier 138 ± 9 kJ/mol; energy change 79 ± 9 kJ/mol
→ C/C=N\OC(O)(C=O)CC: barrier 144 ± 3 kJ/mol; energy change -118 ± 3 kJ/mol
→ CCC(=O)/C=[N+](/[O-])C(C)O: barrier 205 ± 9 kJ/mol; energy change -109 ± 3 kJ/mol
→ CC/C(O)=C/O/C(C)=N/O: barrier 266 ± 3 kJ/mol; energy change -87 ± 3 kJ/mol

---

CC(CO)(NN)OC=S
→ C[C@]1(CO)N[NH2+][C@H]([S-])O1: barrier 74 ± 3 kJ/mol; energy change 31 ± 3 kJ/mol
→ C[C@]1([NH2+]N)CO[C@H]([S-])O1: barrier 176 ± 3 kJ/mol; energy change 133 ± 3 kJ/mol
→ CC1(NN)COSCO1: barrier 317 ± 3 kJ/mol; energy change 40 ± 3 kJ/mol

---

N=N[C@H]1C[C@H]1F
→ FC1C=NNC1: barrier 175 ± 2 kJ/mol; energy change -124 ± 2 kJ/mol
→ FC1CC=NN1: barrier 192 ± 9 kJ/mol; energy change -160 ± 2 kJ/mol
→ C/C=C\F.N#N: barrier 208 ± 2 kJ/mol; energy change -270 ± 2 kJ/mol

---

C#CCc1ccc(C(N)=O)cc1
→ C#CCc1ccc(C(=N)O)cc1: barrier 190 ± 4 kJ/mol; energy change 49 ± 4 kJ/mol
→ NC(=O)C1=CC2C=CC=C2C=C1: barrier 283 ± 4 kJ/mol; energy change -15 ± 4 kJ/mol
→ NC(=O)C1=C[C@H]2[C@]34C[C@@]23[C@@H]2[C@H]1[C@@H]24: barrier 495 ± 9 kJ/mol; energy change 266 ± 4 kJ/mol